Calculated reaction energies (gas phase, electronic energies; relative to separate molecules; products apart, ions in contact; closed-shell steps only; ±0.7 kcal/mol)

product, reaction energy (kcal/mol)

# CC1=NCC=N1.S=C1NSSS1
CC1(SC2=NSSS2)N=CCN1	-12
CC1=[N+]=CCN1.[S-]C1=NSSS1	-5
C=C1N=CCN1SC1NSSS1	+6

# CN/C(C)=C/C(C)C
C/N=C(\C)CC(C)C	-4
C=C([CH-]C(C)C)[NH2+]C	+59
C.C=C(/C=C/C)NC	+17
C.C=C(/C=C\C)NC	+19

# C=C(CO)C(=O)/C(F)=N/OC
CO/N=C(\F)C(=O)C1(C)CO1	+10
CO/N=C(\F)C(O)=C1COC1	+21
C=CC(=O)/C(F)=N/OC.C=O	+18

# C=C1N[C@@H](OC)[C@H]1F
C=C(CF)/N=C\OC	-11

# CCON(CC)C(C)CC
C/C=N/C(C)CC.CCO	-22
C/C=N\C(C)CC.CCO	-19

# C=C=C(C)OC.NOC1=COC1
C=C[C@@](C)(OC)[C@H]1OC=C1ON	-36
C=CC(C)(NOC1=COC1)OC	-34

# CC#CC(=N)CCF
C=CC(=N)C#CC.F	+10
C=CF.CC=C=C=N	+36
CC#C[C@@]1(N)C[C@H]1F	+16
CC#C/C(N)=C\CF	+2
C#CC.N#CCCF	+10
CC#C/C=N/CCF	+8

# CB(C)N=C=N.N#COC(=N)S
CB(C)N(C#N)C(=N)OC(=N)S	-27
CB(N=C=N)/N=C(\C)OC(=N)S	-44

# C/C=C(S)\N=C(\O)CO
C/C=C([S-])\[NH+]=C(\O)CO	+25
C=C/C(S)=N\C(O)CO	+9
CCC(=S)/N=C(/O)CO	-9
C/C=C(/S)N1[C@H](O)[C@@H]1O	+24

# CC1(P)C2=C1C2.O=C=C1C2=CC12
CC1(PC(=O)C2=C3CC32)C2=C1C2	-39
CC1(P[C@@]2(C=O)C3=C[C@H]32)C2=C1C2	-35
O=CC1=C2[C@@H]1[C@H]2CC1(P)C2=C1C2	-30

# OCC1CCOP(Br)N1O
OCC1CCOP2O[NH+]12.[Br-]	+16
OC/C=N\CCOP(O)Br	-25
C=CC(CO)N(O)P(O)Br	+15
O/C=C\CCOP(Br)NO	+19

# C=CC(C)/N=C/CC=O
C=CC(C)N/C=C\C=O	-9
C=C/C(C)=N\[C@@H]1C[C@@H]1O	+13
C[C@@H]1[C@H](C)N1/C=C\C=O	+10
CC1=NC(CC=O)CC1	-26
C=C[C-](C)/[NH+]=C/CC=O	+22
C#C.C/C=N/CCC=O	+37